Lowest calculated barriers found (gas phase, no zero-point energy; products apart; from a machine-learned potential)

**N#CC#C/C(=C\N)C(=O)Br**
- N#CC=C=C(C=N)C(=O)Br: activation energy 196 ± 3 kJ/mol   energy change +58 ± 3 kJ/mol  ([1,5] hydrogen shift)

---

**CC1=C(F)CSCS1**
- C=C(F)C(C)=S.C=S: activation energy 165 ± 3 kJ/mol   energy change +171 ± 2 kJ/mol  (retro-[4+2] cycloaddition)
- C=C(F)C(C)SC=S: activation energy 277 ± 2 kJ/mol   energy change +43 ± 2 kJ/mol
- CC1=C=CSCS1.F: activation energy 319 ± 2 kJ/mol   energy change +160 ± 2 kJ/mol  (loss of hydrogen fluoride)
- CS/C=C(\F)C(C)=S: activation energy 346 ± 9 kJ/mol   energy change +47 ± 2 kJ/mol
- C=C1SCSC=C1F.[H][H]: activation energy 362 ± 3 kJ/mol   energy change +140 ± 2 kJ/mol  (loss of hydrogen)

---

**O=C1C[SiH2]1**
- C=[SiH2].[C-]#[O+]: activation energy 62 ± 1 kJ/mol   energy change -13 ± 1 kJ/mol  (retro-[2+1] cycloaddition)
- [SiH2]=C1CO1: activation energy 217 ± 9 kJ/mol   energy change +117 ± 1 kJ/mol  ([1,3] shift of a group)

---

**BCNO/C(N)=C(\C)CBr**
- BC=N.CC(CBr)C(N)=O: activation energy 64 ± 3 kJ/mol   energy change -170 ± 3 kJ/mol
- BCNC(C)(CBr)C(N)=O: activation energy 100 ± 9 kJ/mol   energy change -255 ± 3 kJ/mol  ([1,3] shift of a group)